Ring closure (ring of 6), calculated (gas phase, no zero-point energy; closed-shell steps only)

reaction energy, barrier in kcal/mol
- C=C/C=C(/C)N=C(C)C → CC1=NC(C)(C)CC=C1: -17.2 ± 0.6, 28.0 ± 0.6
- C#CC#CC1=C(C)CC1=C → C=C1CC2(C)C=C=C=C=C12: 63.0 ± 0.4, 75.3 ± 0.4
- C=C/C=C(/O)C(=C)Br → OC1=C(Br)CCC=C1: -23.3 ± 0.6, 29.6 ± 0.6
- C#CS/C(N=O)=C(/C)N → C/C(N)=C1\[N-]OC=C=[S+]1: 20.5 ± 2.1, 33.6 ± 0.6
- OCC[CH+]/C=C\CF → FCC1C=CCC[OH+]1: -16.0 ± 0.6, 11.7 ± 0.6